Calculated reaction energies (gas phase, electronic energies; products apart, ions in contact; closed-shell steps only; machine-learned potential, ±0.6 kcal/mol)

CCC[C@@H](N)[C@@](C)(N)Cl

| product | reaction energy (kcal/mol) | kind |
|---|---|---|
| CCCC(N)C(C)=[NH2+].[Cl-] | 6.9 | dissociation |
| C=C(N)C(N)CCC.Cl | 19.9 | loss of hydrogen chloride |
| CC/C=C/C(C)(N)Cl.N | 15.5 | loss of ammonia |
| CC(N)Cl.CCCC=N | 21.1 |  |

---

COB1C=C(C)CC(=O)O1

| product | reaction energy (kcal/mol) | kind |
|---|---|---|
| COB1C=C(C)C=C(O)O1 | 8.9 | [1,3] hydrogen shift |
| COB(O)/C=C(/C)C=C=O | 27.0 |  |
| C=C1C=[B-](OC)[O+]=C(O)C1 | 59.0 | [1,5] hydrogen shift |

---

OCCC(Cl)OO

| product | reaction energy (kcal/mol) | kind |
|---|---|---|
| OCCC(O)OCl | -19.9 |  |
| O=CCl.OCCO | -43.7 |  |
| C=CC(Cl)OO.O | 14.8 | loss of water |
| C=O.CC(Cl)OO | 20.8 | loss of formaldehyde |

---

C=CCO[C@@H](C=O)[C@@H](C)CC

| product | reaction energy (kcal/mol) | kind |
|---|---|---|
| C=CC.CCC(C)C(=O)C=O | 1.2 | loss of propene |